Calculated barriers (gas phase, no zero-point energy; relative to separate molecules; closed-shell steps only)

C[C@H](S)[C@@H](O)CN
1. C=CC(O)CN.S; activation energy 70.4 ± 0.5 kcal/mol
2. C/C(S)=C\CN.O; activation energy 74.8 ± 0.5 kcal/mol
3. C/C=C(/O)CN.S; activation energy 77.5 ± 2.1 kcal/mol
4. C=C(O)C(C)S.N; activation energy 78.6 ± 0.5 kcal/mol
5. CCS.NCC=O; activation energy 92.0 ± 0.5 kcal/mol


CC1(P)CC1.S=C1CN1
1. CC1(PC2(S)CN2)CC1; activation energy 53.0 ± 0.6 kcal/mol
2. NCC(=S)CC1(P)CC1; activation energy 63.9 ± 0.6 kcal/mol